COc1ccc(CF)cc1 with 5 partners: lowest calculated barriers found (electronic energies, gas phase; relative to separate molecules; machine-learned potential, ±0.9 kcal/mol)

barrier and reaction energy in kcal/mol
cyclopentadiene → COC1=CC=C(CF)C(C2C=CC=C2)C1   44.4   6.6
vinyl alcohol → CO[C@]12C=C[C@](CF)(C=C1)[C@@H](O)C2   39.6   4.7
methyl vinyl ether → COC1=C[C@@H]2C[C@@H](OC)[C@H]1C=C2CF   39.5   0.6
hydrogen bromide → COC1(Br)C=CC(CF)=CC1   28.9   11.9
hydrogen cyanide → CO[C@]12C=C[C@](CF)(C=C1)C=N2   41.6   22.3